Calculated reactions (gas phase, electronic energies; relative to the pair in contact; ±1.8 kJ/mol)

reactant: N#C[C-]=[C:1]=[CH2:2].[OH2:3]
product: N#C/[C-]=[C:1](/[CH3:2])[OH:3]
bonds: broken O3–H4; formed C1–O3, C2–H4
barrier: 118 kJ/mol

reactant: C=[C:2]=[C-:1]C#N.[OH2:3]
product: C=[C:2]([CH-:1]C#N)[OH:3]
bonds: broken H4–O3; formed C1–H4, C2–O3
barrier: 139 kJ/mol